Calculated reactions, lowest barriers found (electronic energies, gas phase; ±0.5 kcal/mol)

O=C1[C@@H]2N[C@H]1C2=O
→ O=C=CNC=C=O: activation energy 16.9 kcal/mol, ΔE = -13.2 kcal/mol
→ N=CC(=O)C=C=O: activation energy 27.4 kcal/mol, ΔE = -49.7 kcal/mol
→ O=C1[C@H]2N3[C@@H]1[C@@]23O: activation energy 59.8 kcal/mol, ΔE = 8.8 kcal/mol